Isomers, calculated energies in eV (gas phase, no zero-point energy; best shapes found; ±0.03 eV)

| isomer | energy |
|---|---|
| C[C@H]1C[C@]12C[C@]2(F)SN | 0.00 |
| CC1=C(C(C)(F)SN)C1 | 0.20 |
| C[C@H]1C=C1C[C@H](F)SN | 0.44 |
| CC(CC1=C(F)C1)SN | 0.70 |

| isomer | energy |
|---|---|
| C=C1SCCC1(C)SC | 0.00 |
| C=CC(C)(SC)C(C)=S | 0.84 |
| C=CC(C)(SC)C(=C)S | 1.01 |

| isomer | energy |
|---|---|
| C/C=C/C(C)=C(/C)N | 0.00 |
| CC/C=C(/C)C(C)=N | 0.00 |
| C/C=C\C(C)=C(/C)N | 0.07 |
| CC1=C[C@H](C)[C@]1(C)N | 0.46 |
| C[C@H]1C[C@@]2(C)N[C@@]12C | 0.88 |

| isomer | energy |
|---|---|
| SC1=NN2CSC=C12 | 0.00 |
| SC1=C=CSCN=N1 | 0.67 |
| SC1=NNCSC#C1 | 0.69 |
| C#C/C(S)=N\N1CS1 | 1.07 |
| [S-]C1=C=CSCN=[NH+]1 | 1.17 |

| isomer | energy |
|---|---|
| FC(Cl)CC#CBr | 0.00 |
| FCC=C=C(Cl)Br | 0.09 |
| F/C(Br)=C1\CC1Cl | 0.19 |
| FCC(Cl)C#CBr | 0.22 |

| isomer | energy |
|---|---|
| CC1(C)CC(=O)CCO1 | 0.00 |
| CC1(C)OCCCC1=O | 0.12 |
| CC1(C)OCCC=C1O | 0.48 |
| C=CCC(=O)C(C)(C)O | 0.50 |
| C=C(C)C(=O)CCCO | 0.56 |
| CC(C)=C(O)CCC=O | 0.56 |
| CC1(C)OC[C@H]2C[C@]21O | 0.97 |
| C[C@]12C[C@@]1(O)CCCO2 | 1.13 |
| CC1(C)[OH+][CH-]CCC1=O | 3.72 |

| isomer | energy |
|---|---|
| CC(C)[C@]1(C)OCO[C@@H]1S | 0.00 |
| CC(C)C(C)OCOC=S | 0.30 |
| C/C(=C(\S)OCO)C(C)C | 0.48 |
| CC(C)C(C)(C=S)OCO | 0.50 |
| C=C(C(C)C)C(S)OCO | 0.66 |

| isomer | energy |
|---|---|
| C=NC/C(=C/CO)CO | 0.00 |
| C=NCC1(CCO)CO1 | 0.13 |
| C=NC[C@H](CO)[C@H]1CO1 | 0.32 |

| isomer | energy |
|---|---|
| C[C@H]1OC=CO[C@@]1(C)O | 0.00 |
| CC(=O)C(C)OCC=O | 0.27 |
| CC(=O)C(C)O/C=C\O | 0.56 |
| C=CC(C)(O)OCC=O | 0.58 |
| C=C(O)C(C)OCC=O | 0.65 |

| isomer | energy |
|---|---|
| C#CC(C)(C#N)C(C)C | 0.00 |
| C=C1CC1(C#N)C(C)C | 0.01 |
| C#C[C@]1(C)[C]NC[C@@H]1C | 1.57 |